Calculated relative energies of isomers, kcal/mol (electronic energies, gas phase; best shapes found; ±0.6 kcal/mol)

C=C/N=C1\OCC=C1S  0.0
S=C1C2=NCCC1CO2  38.5
SC1=C2N=CCC1CO2  53.0